Isomers, calculated energies in kJ/mol (gas phase, no zero-point energy; best shapes found; machine-learned potential)

isomer,energy
CO[C@@]1(C)CCC[C@H]1N,0
CCCC(C)(C=N)OC,51 ± 3
COC(C)CCCC=N,53 ± 3
C=C(OC)C(N)CCC,56 ± 3

isomer,energy
C=C(C)CCC(Cl)=C(C)C,0
C=C(Cl)C(C)(C)C(=C)CC,18 ± 3
C=CC(C)C(C)(C)C(=C)Cl,21 ± 3
C=C(Cl)C(C)(C)/C(C)=C\C,29 ± 3
C=C(Cl)C(C)(C)C1(C)CC1,42 ± 3

isomer,energy
CC/C(Cl)=C/NC,0
CNCC1(Cl)CC1,59 ± 2
CCC(Cl)[C]NC,106 ± 2

isomer,energy
C=C=C(C)CC(C)C=O,0
C#C[C@@H](C)C[C@@H](C)C=O,7 ± 2
C#C[C@@]1(C)C[C@@H](C)CO1,10 ± 2
C#CC(=C)CC(C)CO,46 ± 2
C#C/C(C)=C/C(C)CO,47 ± 2
C#CC(C)(O)CC(=C)C,47 ± 2

isomer,energy
CC1CCNC1=O,0
CC1CCOC1=N,69 ± 2
CC(C#N)CCO,87 ± 2
C=CC(C)C(=N)O,107 ± 2
CC1=C(N)OCC1,115 ± 2
CCCCOC#N,157 ± 2
CC(=C=N)CCO,204 ± 2
C[C@@H]1[C@H]2CO[C@@]12N,256 ± 2

isomer,energy
COC(=O)C(=O)C/C=C\O,0
COC(=O)C(O)/C=C\C=O,8 ± 2
CO[C@@]1(O)O[C@@H]1/C=C\C=O,137 ± 2
COC(=O)C1C=CCOO1,246 ± 2
CO[C@@H]1O[C@H]2C=COO[C@@H]12,380 ± 2

isomer,energy
CC1(C)CCCC(=O)C1(C)F,0
C=CC(C)(C)C(C)(F)C(C)=O,87 ± 3
C=C1OCCC(C)(C)C1(C)F,89 ± 3
CC1=C(CF)OCCC1(C)C,98 ± 3
C=CC(C)(F)C(C)(C)CC=O,116 ± 3
C=CC(C)(C)C(C)(F)C(=C)O,137 ± 3
C=C(C)CCO/C(C)=C(\C)F,185 ± 3
C=C(C)CCO/C(C)=C(/C)F,189 ± 3

isomer,energy
CCC1(C)CC=CC1,0
C[C@@H]1[C@H]2CC[C@]1(C)C2,40 ± 1
C/C=C\C/C(C)=C/C,66 ± 1

isomer,energy
CC(O)(CC(=O)S)NO,0
CC(O)(CC(O)=S)NO,10 ± 3
C[C@@]1(O)C[C@@](O)(S)ON1,16 ± 3

isomer,energy
C[C@@H]1NOC[C@@H]1S,0
CON/C(C)=C/S,56 ± 2
CONC(C)C=S,69 ± 2